Calculated start, saddle point and product (gas phase, electronic energies; from a machine-learned potential, ±0.7 kcal/mol)

CC1CCC(N)=NO1 → CC1CCC(=N)NO1 ([1,3] hydrogen shift)

18
reactant, positions in Å
C -2.491 -0.310 0.679
C -1.060 0.112 0.456
C -0.570 -0.115 -0.958
C 0.872 0.359 -1.029
C 1.598 0.030 0.241
N 2.956 0.345 0.262
N 1.105 -0.460 1.318
O -0.285 -0.670 1.362
H -2.764 -0.186 1.725
H -2.618 -1.358 0.411
H -3.160 0.293 0.067
H -0.925 1.169 0.720
H -0.641 -1.182 -1.175
H -1.192 0.420 -1.675
H 0.925 1.439 -1.175
H 1.408 -0.096 -1.865
H 3.413 -0.022 1.083
H 3.441 0.089 -0.584

18
transition state, 49.6 kcal/mol above the reactant
C -2.375 -0.205 0.791
C -0.938 0.115 0.463
C -0.564 -0.187 -0.980
C 0.870 0.278 -1.244
C 1.670 0.056 -0.009
N 2.890 0.459 0.356
N 1.221 -0.593 1.053
O -0.153 -0.693 1.346
H -2.568 -0.042 1.850
H -2.591 -1.246 0.554
H -3.043 0.432 0.214
H -0.717 1.168 0.680
H -0.656 -1.264 -1.131
H -1.258 0.309 -1.660
H 0.899 1.340 -1.486
H 1.324 -0.256 -2.079
H 2.379 -0.210 1.491
H 3.625 0.398 -0.342

18
product, +7.7 kcal/mol relative to the reactant
C -2.214 -0.535 0.797
C -0.832 0.009 0.534
C -0.514 0.168 -0.956
C 0.965 -0.172 -1.212
C 1.776 0.263 -0.029
N 2.717 1.120 0.035
N 1.395 -0.393 1.138
O 0.091 -0.928 1.111
H -2.411 -0.594 1.865
H -2.305 -1.532 0.367
H -2.959 0.110 0.335
H -0.694 0.965 1.049
H -1.147 -0.493 -1.548
H -0.727 1.191 -1.264
H 1.336 0.305 -2.115
H 1.070 -1.251 -1.318
H 1.525 0.167 1.973
H 2.943 1.458 -0.895

Changing bonds at start, saddle and product (Å; atoms numbered as listed): N6–H17 1.01, 1.41, 2.47; N7–H17 2.36, 1.30, 1.01


C=C([C@@H]1[C@@H](O)N1C)N(C)C → C=NC(O)/C=C(\C)N(C)C

24
reactant, positions in Å
C 0.232 -1.259 -1.414
C 0.153 -0.077 -0.774
C 1.158 0.342 0.243
C 2.057 -0.602 0.943
O 3.348 -0.225 1.301
N 1.020 0.033 1.695
C -0.072 -0.840 2.105
N -0.797 0.901 -1.061
C -1.367 1.643 0.051
C -1.775 0.577 -2.074
H -0.498 -1.576 -2.141
H 1.066 -1.914 -1.231
H 1.547 1.343 0.098
H 1.936 -1.665 0.758
H 3.895 -0.259 0.514
H 0.235 -1.358 3.011
H -0.946 -0.233 2.336
H -0.351 -1.578 1.348
H -2.152 1.071 0.563
H -1.808 2.563 -0.326
H -0.601 1.896 0.778
H -2.372 1.463 -2.278
H -1.274 0.275 -2.992
H -2.449 -0.232 -1.761

24
transition state, 33.0 kcal/mol above the reactant
C -0.202 -1.343 -0.610
C 0.160 0.014 -0.655
C 1.233 0.449 0.103
C 2.008 -0.389 1.056
O 3.181 0.214 1.528
N 0.951 -0.235 2.006
C 0.128 -1.319 2.043
N -0.677 0.991 -1.241
C -1.299 1.931 -0.319
C -1.629 0.515 -2.221
H -1.108 -1.675 -1.097
H 0.586 -2.085 -0.572
H 1.418 1.509 0.208
H 2.187 -1.426 0.748
H 3.769 0.329 0.779
H 0.614 -2.299 2.043
H -0.698 -1.225 2.741
H -0.401 -1.419 0.866
H -2.152 1.479 0.206
H -1.659 2.795 -0.876
H -0.584 2.269 0.425
H -2.024 1.373 -2.764
H -1.135 -0.145 -2.931
H -2.480 -0.020 -1.777

24
product, -16.2 kcal/mol relative to the reactant
C 0.411 -1.265 -1.383
C 0.031 0.010 -0.682
C 0.402 0.259 0.592
C 1.254 -0.669 1.405
O 2.617 -0.671 1.025
N 1.164 -0.251 2.801
C 0.668 -1.091 3.608
N -0.662 0.937 -1.461
C -1.046 2.174 -0.817
C -1.701 0.419 -2.334
H 0.750 -1.046 -2.395
H 1.221 -1.762 -0.862
H 0.115 1.172 1.092
H 0.943 -1.712 1.297
H 2.901 0.248 0.999
H 0.319 -2.079 3.297
H 0.581 -0.829 4.657
H -0.434 -1.953 -1.453
H -1.762 2.021 0.001
H -1.499 2.825 -1.561
H -0.165 2.670 -0.415
H -1.994 1.201 -3.033
H -1.335 -0.425 -2.910
H -2.593 0.102 -1.778

Bond lengths, start to saddle to product (Å; atoms in order): C3–N6 1.49, 2.04, 2.39; C7–H18 1.09, 1.29, 5.25; C1–H18 2.84, 1.49, 1.09


CC1=CC(C)(C)CN=C1C → CC1=C(C)N=CC(C)(C)C1 ([1,5] hydrogen shift)

25
reactant, positions in Å
C 2.480 1.057 0.110
C 1.081 0.517 0.159
C 0.312 0.397 -0.932
C -1.078 -0.172 -0.843
C -1.979 0.452 -1.903
C -1.023 -1.689 -1.047
C -1.620 0.168 0.542
N -0.725 -0.143 1.653
C 0.524 0.048 1.453
C 1.474 -0.222 2.582
H 2.595 1.916 0.772
H 2.731 1.370 -0.901
H 3.207 0.308 0.426
H 0.701 0.671 -1.908
H -2.007 1.538 -1.805
H -2.998 0.073 -1.809
H -1.621 0.209 -2.905
H -2.030 -2.108 -1.016
H -0.583 -1.932 -2.014
H -0.429 -2.165 -0.268
H -1.835 1.242 0.589
H -2.561 -0.357 0.713
H 2.207 -0.980 2.301
H 2.029 0.678 2.849
H 0.912 -0.567 3.445

25
transition state, 44.8 kcal/mol above the reactant
C 2.432 1.004 0.136
C 1.024 0.490 0.216
C 0.087 0.711 -0.813
C -1.114 -0.223 -0.858
C -2.090 0.208 -1.935
C -0.806 -1.709 -0.966
C -1.587 0.261 0.506
N -0.826 0.024 1.595
C 0.496 -0.014 1.413
C 1.358 -0.332 2.597
H 2.642 1.736 0.918
H 2.619 1.470 -0.829
H 3.149 0.192 0.257
H 0.409 1.206 -1.726
H -2.312 1.274 -1.856
H -3.028 -0.342 -1.846
H -1.679 0.017 -2.926
H -1.726 -2.290 -0.912
H -0.326 -1.925 -1.922
H -0.142 -2.040 -0.169
H -0.900 1.433 -0.029
H -2.651 0.391 0.691
H 2.065 -1.130 2.366
H 1.941 0.537 2.907
H 0.729 -0.644 3.426

25
product, +1.8 kcal/mol relative to the reactant
C 2.528 0.637 0.032
C 1.060 0.479 0.278
C 0.172 0.627 -0.928
C -1.129 -0.159 -0.787
C -2.149 0.285 -1.826
C -0.870 -1.663 -0.927
C -1.656 0.096 0.605
N -0.929 0.281 1.636
C 0.488 0.277 1.477
C 1.192 0.097 2.784
H 3.115 0.664 0.944
H 2.713 1.564 -0.516
H 2.903 -0.176 -0.593
H 0.702 0.292 -1.824
H -2.378 1.347 -1.725
H -3.079 -0.275 -1.721
H -1.765 0.115 -2.832
H -1.789 -2.227 -0.769
H -0.503 -1.884 -1.931
H -0.129 -2.001 -0.204
H -0.053 1.691 -1.079
H -2.735 0.102 0.749
H 2.271 0.059 2.683
H 0.926 0.906 3.463
H 0.858 -0.830 3.252

Bond lengths, start to saddle to product (Å; atoms in order): C7–H21 1.10, 1.46, 2.82; C3–H21 2.76, 1.45, 1.10